Addition, calculated (electronic energies, gas phase; relative to separate molecules; closed-shell steps only; machine-learned potential)

(reaction energy; kJ/mol)
C=CO.C[Si](C)(C)C1=CCC1 → C[Si](C)(C)C1(CC=O)CCC1: -131 ± 3
C#N.CC1=CCC1 → C=NC1CC=C1C: -13 ± 2
C#N.CC(C)(C)C1=CCC1 → CC(C)(C)C1(C=N)C=CC1: -22 ± 3
BrC1=CCC1.C=CO → OCCC1(Br)C=CC1: -89 ± 2
C=COC.N#Cc1ccc(C2=CCC2)cc1 → C=C(OC)C1C=C(C2=CCC2)C=CC1=C=N: 124 ± 5
C1=CCC=C1.CC(=O)NC1=CCC1 → CC(=O)NC1=CC[C@@H]1[C@@H]1C=CCC1: -87 ± 4
C1=CCC1.CC(=O)O → CC(O)(O)C1C=CC1: -7 ± 1
FC(F)C1=CCC1.NO → ON[C@@H]1CC[C@H]1C(F)F: -121 ± 3
C=CCC1=CCC1.c1ccoc1 → C1=CC(C/C=C\C2=CCC2)CO1: -40 ± 2
N#CC1=CCC1.c1ccoc1 → N=C=C1CCC1c1ccoc1: 4 ± 3
CS.ClCC1=CCC1 → SC[C@@H]1CC[C@H]1CCl: -122 ± 2
C#N.C1=C(C2CCC2)CC1 → C=NC1CCC1=C1CCC1: -15 ± 3
[N-]=[N+]=N.[SiH3]C1=CCC1 → [N-]=[N+]=N[C@@H]1CC[C@H]1[SiH3]: -93 ± 2
C#N.C1=C(c2cccs2)CC1 → N#CC1(C2=CCC2)C=CCS1: -4 ± 3
C=CC1=CCC1.C=P → C=CC1=CCC1PC: -128 ± 2
C=CC(C)NS.N#CCCP → C[C@@H]([C@H](P)CC#N)[C@H](C)NS: -90 ± 3
Br.C=CC1=CCC1 → C/C=C1\CCC1Br: -91 ± 2
C=P.FC1=CCC1 → C=P[C@@H]1CC[C@H]1F: -131 ± 2
Nc1ccccc1.OC1=CCC1 → NC1=C[C@@H]([C@]2(O)C=CC2)CC=C1: 55 ± 4
F.O=CC1=CCC1 → OC(F)C1=CCC1: -32 ± 2
C=CC(=C)OC.ClCC1=CCC1 → C=C(OC)[C@@H](C)[C@H]1CC/C1=C\Cl: -107 ± 4
C1=C(c2ccccc2)CC1.CS → CSC1C=CC=CC1=C1CCC1: 30 ± 4
O=C(O)C1=CCC1.S → O=C(O)C1(S)CCC1: -95 ± 2
C#[N+][O-].C=CCC1=CCC1 → C=CC(/C=N\O)C1=CCC1: -139 ± 3
FCC1=CCC1.NO → ONC1(CF)CCC1: -113 ± 2